Calculated reaction energies (gas phase, no zero-point energy; reactants and products apart; closed-shell steps only; from a machine-learned potential)

# C1=CCC=C1.O=CC1CC1
  C1=C[C@@H]2C[C@H]1O[C@@H]2C1CC1   energy change -6.9 ± 0.4 kcal/mol
  O=C(C1C=CCC1)C1CC1   energy change -25.8 ± 0.4 kcal/mol
  O=CC1(C2C=CCC2)CC1   energy change -21.4 ± 0.4 kcal/mol
  O[C@H](C1CC1)[C@@H]1C=C=CC1   energy change +52.6 ± 2.0 kcal/mol
  O[C@H](C1CC1)[C@H]1C=C=CC1   energy change +53.0 ± 2.0 kcal/mol
# FB(F)F.N#Cc1ccco1
  FB(F)/N=C(\F)c1ccco1   energy change +10.5 ± 0.8 kcal/mol
  N#C/C(=C/C=C\F)OB(F)F   energy change +19.2 ± 0.8 kcal/mol
  N#CC1=[O+]CC([B-](F)(F)F)=C1   energy change +34.6 ± 0.8 kcal/mol
# CP(C)C.CS(=O)C=O
  CC=O.CSOP(C)C   energy change -19.7 ± 0.6 kcal/mol